Calculated relative energies of isomers, kcal/mol (gas phase, no zero-point energy; best shapes found; ±0.6 kcal/mol)

C#CC[C@H]1C[C@@H]1/C=C\CC(=O)O < C#CC[C@H]1C[C@@H]1[C@@H]1C=C[C@H](O)O1 < C#CC[C@H]1C/C1=C\[C@H]1CC1(O)O
0.0, 17.2, 45.1

CC/C=C(\Cl)C(C)C < C/C=C(/CCl)CCC < CCC[C@]1(Cl)C[C@@H]1C
0.0, 2.4, 9.4

CC/C(C#N)=C/NCF < C/C=C(\C#N)CNCF < C=C(C#N)C(C)NCF
0.0, 6.3, 7.8

CS/C=C\CCC=N < CSC/C=C/CC=N < CSC/C=C\CC=N < C=C(/C=C\SC)CN < CS/C=C\[C@H]1C[C@H]1N
0.0, 2.1, 2.4, 3.6, 11.0

NC1=C([S-])C=C1C#[O+] < NC(=C=C=O)C1=CS1 < NC1=C2SC2C1=C=O
0.0, 11.3, 29.7

C[C@H](N)[C@H](C=O)N(C)O < C[C@H](N)[C@@H]1[C@@H](O)ON1C < CC(N)/C(=C\O)N(C)O < CC(N)C([C]O)[NH+](C)[O-]
0.0, 6.3, 8.7, 66.8

CC(=O)N/C=C\[C@H]1C[C@@H]1CF < CC(=O)/N=C/C=C/C(C)CF < CC(=O)/N=C/C=C/CCCF < CC(=O)/N=C/C=C\C(C)CF
0.0, 0.7, 2.1, 2.5

CC1=NOC(C)(N)CC1 < C[C@]12CC[C@](C)(N1)ON2 < CC(=N)CC/C(C)=N\O < C=C(N)CC/C(C)=N\O < C=C1CCC(C)(N)ON1 < CC(=N)CCC(C)N=O < C=C(N)CCC(C)N=O
0.0, 3.7, 9.9, 12.4, 12.7, 27.1, 31.1

COC[C@H]1C[C@H]1/C=C/NC(C)=O < COC[C@H]1C[C@H]1C/C=N/C(C)=O < COC[C@H]1C[C@H]1C/C=N\C(C)=O < COC[C@H]1C[C@H]1/C=C/N=C(\C)O
0.0, 7.9, 9.2, 12.4

C[C@]12S[C@H]1N=CC2=N < CC(=S)/C=N\C=C=N < C=C1SC1/N=C\C=N < C/C(S)=C/N=C=C=N
0.0, 31.5, 36.0, 43.3